Computed reactions, easiest found (gas phase, no zero-point energy; reactants and products apart; closed-shell steps only; from a machine-learned potential)

# C#CCN=C.C#CNCOC
  C=NC/C=C/C=C=NCOC   barrier 31.5 ± 0.8 kcal/mol, ΔE = -51.3 ± 0.8 kcal/mol  (addition)
  C#C/C=N/C/C=C/NCOC   barrier 33.8 ± 0.8 kcal/mol, ΔE = -43.6 ± 0.8 kcal/mol  (addition)
  C=NCC(=C)C#CNCOC   barrier 75.4 ± 0.8 kcal/mol, ΔE = -41.1 ± 0.8 kcal/mol  (addition)

# CSSC1CO1
  CSSCC=O   barrier 48.0 ± 0.4 kcal/mol, ΔE = -22.3 ± 0.4 kcal/mol
  CSC1COS1   barrier 57.0 ± 0.5 kcal/mol, ΔE = 11.9 ± 0.4 kcal/mol
  C=S.SC1CO1   barrier 74.3 ± 0.4 kcal/mol, ΔE = 34.1 ± 0.4 kcal/mol
  CSS/C=C\O   barrier 76.7 ± 2.1 kcal/mol, ΔE = -18.5 ± 0.4 kcal/mol

# CCN(O)CCCl
  C/C=N/CCCl.O   barrier 59.0 ± 0.5 kcal/mol, ΔE = -25.2 ± 0.5 kcal/mol  (loss of water)
  CC/N=C/CCl.O   barrier 60.0 ± 0.5 kcal/mol, ΔE = -22.9 ± 0.5 kcal/mol  (loss of water)
  C/C=N\CCCl.O   barrier 61.0 ± 0.5 kcal/mol, ΔE = -21.9 ± 0.5 kcal/mol  (loss of water)
  C=CN(O)CC.Cl   barrier 63.5 ± 0.5 kcal/mol, ΔE = 17.3 ± 0.5 kcal/mol  (loss of hydrogen chloride)
  CCNC(O)CCl   barrier 85.0 ± 0.5 kcal/mol, ΔE = -34.4 ± 0.5 kcal/mol

# CC[C@H](C)S[C@H](O)C#N
  CCC(C)S.N#CC=O   barrier 49.0 ± 0.6 kcal/mol, ΔE = 18.4 ± 0.6 kcal/mol
  C#N.CCC(C)SC=O   barrier 54.9 ± 0.7 kcal/mol, ΔE = 6.0 ± 0.6 kcal/mol  (loss of hydrogen cyanide)
  CCC(C)=S.N=C=CO   barrier 57.3 ± 0.7 kcal/mol, ΔE = 46.6 ± 0.6 kcal/mol